Isomers, calculated energies in kJ/mol (electronic energies, gas phase; best shapes found; machine-learned potential, ±3 kJ/mol)

O=CCS/N=N\C(=O)S < OC1CSN=NC(=S)O1 < S[C@]12N=NSC[C@H](O1)O2
0, 52, 75